Easiest reactions found, calculated (gas phase, no zero-point energy; products apart)

C=CCC#CO
1. CC1CC1=C=O; barrier 40 ± 1 kcal/mol; energy change -17 ± 1 kcal/mol
2. C=CCC=C=O; barrier 61 ± 1 kcal/mol; energy change -30 ± 1 kcal/mol
3. OC1=C2CC2C1; barrier 62 ± 2 kcal/mol; energy change 25 ± 1 kcal/mol
4. C=C/C=C\[C]O; barrier 62 ± 1 kcal/mol; energy change 17 ± 1 kcal/mol
5. OC1=CCC=C1; barrier 68 ± 1 kcal/mol; energy change -45 ± 1 kcal/mol

FC1=C(Cl)C#CCCC1
1. FC1=CCCC=C=C1Cl; barrier 38 ± 1 kcal/mol; energy change -7 ± 1 kcal/mol
2. FC1CCC=C=C=C1Cl; barrier 51 ± 1 kcal/mol; energy change 9 ± 1 kcal/mol
3. C=C(F)C(Cl)=C=C1CC1; barrier 56 ± 2 kcal/mol; energy change 12 ± 1 kcal/mol
4. FC12CCC=CC1=C2Cl; barrier 66 ± 1 kcal/mol; energy change -3 ± 1 kcal/mol
5. ClC1=C=CCCC#C1.F; barrier 83 ± 1 kcal/mol; energy change 46 ± 1 kcal/mol